Isomers, calculated energies in kcal/mol (electronic energies, gas phase; best shapes found; machine-learned potential, ±0.7 kcal/mol)

C=C/N=C(\F)C=C=CC < C=C/N=C(/F)C=C=CC < C=CN1C(F)=C/C1=C\C < C[C@H]1C[C@@H]2N3C1=C[C@]23F
0.0, 2.8, 15.1, 31.0